Lowest calculated barriers found (gas phase, no zero-point energy; relative to separate molecules; machine-learned potential, ±0.6 kcal/mol)

Start: CC(Br)CC#N.CS
* CSC(=N)CC(C)Br, Ea = 48 kcal/mol; ΔE -11 kcal/mol  (addition)
* CSN[C]CC(C)Br, Ea = 64 kcal/mol; ΔE 44 kcal/mol  (addition)